Calculated reactions (gas phase, electronic energies; products apart; from a machine-learned potential)

reactant: OC(=[NH:1])[S:2][CH:3](O)[OH:4]
product: OC([NH2:1])=[S:2].O[CH:3]=[O:4]
bonds: broken S2–C3, O4–H5; formed N1–H5
reaction energy: -16 ± 1 kcal/mol
barrier: 23 ± 1 kcal/mol

reactant: OC(O)SC(=[NH:1])[OH:2]
product: OC(O)SC([NH2:1])=[O:2]
bonds: broken O2–H3; formed N1–H3
reaction energy: -19 ± 1 kcal/mol
barrier: 30 ± 1 kcal/mol

reactant: N=C(O)[S:1][CH:2](O)[OH:3]
product: N=C(O)[SH:1].O[CH:2]=[O:3]
bonds: broken S1–C2, O3–H4; formed S1–H4
reaction energy: -2 ± 1 kcal/mol
barrier: 34 ± 1 kcal/mol

reactant: N=C(O)S[CH:1]([OH:2])[OH:3]
product: N=C(O)S[CH:1]=[O:3].[OH2:2]
bonds: broken C1–O2, O3–H4; formed O2–H4
reaction energy: 4 ± 1 kcal/mol
barrier: 45 ± 1 kcal/mol

reactant: CCC(/C(OC)=[CH:2]\C[SH:3])=[CH2:1]
product: CCC1=C(OC)[CH2:2]C[S:3][CH2:1]1
bonds: broken S3–H4; formed C1–S3, C2–H4
reaction energy: -17 ± 1 kcal/mol
barrier: 48 ± 2 kcal/mol

reactant: C=C(CC)/C(OC)=[CH:1]\C[SH:2]
product: C=C(CC)/C(=[O+]/C)[CH2:1]C[S-:2]
bonds: broken S2–H3; formed C1–H3
reaction energy: 37 ± 2 kcal/mol
barrier: 53 ± 2 kcal/mol